Calculated reactions, lowest barriers found (gas phase, no zero-point energy; relative to separate molecules; ±2 kJ/mol)

Reactant: C=C/C=C/OC.CC(=O)C(=O)O
Product: CO[C@H]1C=CC[C@](C)(C(=O)O)O1
Barrier: 78 kJ/mol
Reaction energy: -103 kJ/mol

Reactant: C=C/C=C/OC.CC(=O)C(=O)O
Product: COC=C=CCC(O)(O)C(C)=O
Barrier: 237 kJ/mol
Reaction energy: 67 kJ/mol

* * *

Reactant: C=C/C=C/OC.COC(=O)C(C)=O
Product: COC(=O)[C@]1(C)CC=C[C@@H](OC)O1
Barrier: 70 kJ/mol
Reaction energy: -113 kJ/mol